Computed reactant, transition state and product (electronic energies, gas phase; machine-learned potential, ±0.02 eV)

CC1(O)N=COC1=N → C[C@@]12N=CO[C@]1(N)O2

Start (Å)
C -0.7 0.8 -1.3
C -0.5 0.2 0.1
O -1.0 1.0 1.1
N -1.1 -1.1 0.2
C -0.2 -1.9 0.4
O 1.1 -1.5 0.5
C 1.0 -0.1 0.4
N 1.9 0.7 0.5
H -1.8 1.0 -1.4
H -0.2 1.8 -1.3
H -0.3 0.2 -2.1
H -0.4 1.7 1.3
H -0.3 -3.0 0.5
H 2.8 0.3 0.7

Saddle point (Å), 1.67 eV above the start
C -0.8 0.7 -1.3
C -0.6 0.3 0.1
O -0.8 1.2 1.0
N -1.2 -1.1 0.3
C -0.2 -1.9 0.2
O 1.1 -1.4 0.2
C 0.9 -0.1 0.4
N 1.6 0.8 0.9
H -1.9 0.8 -1.4
H -0.3 1.6 -1.5
H -0.5 -0.1 -2.0
H 0.7 1.5 1.2
H -0.2 -3.0 0.2
H 2.5 0.7 1.3

Product (Å), +0.66 eV from the start
C -1.1 0.9 -1.2
C -0.6 -0.0 -0.2
O -0.4 0.5 1.2
N -1.1 -1.4 -0.2
C -0.2 -2.0 0.4
O 0.9 -1.4 0.9
C 0.7 -0.0 0.5
N 1.9 0.7 0.4
H -2.2 1.1 -1.0
H -0.6 1.9 -1.1
H -1.0 0.5 -2.2
H 1.7 1.7 0.2
H -0.2 -3.1 0.7
H 2.4 0.6 1.2

Bond lengths, start to saddle to product (Å; atoms in order): O3–H12 0.96, 1.57, 2.60; O3–C7 2.40, 2.27, 1.41; N8–H12 2.59, 1.12, 1.01